Computed reactions, easiest found (gas phase, no zero-point energy; products apart)

reactant: C=CSC(SC)C(C)=O
product: C=CS/C=C(\C)O.C=S
barrier: 208 ± 3 kJ/mol
reaction energy: +151 ± 3 kJ/mol

reactant: C=CSC(SC)C(C)=O
product: C=C1O[C@@H](C)S[C@H]1SC
barrier: 221 ± 3 kJ/mol
reaction energy: -4 ± 3 kJ/mol

reactant: C=CSC(SC)C(C)=O
product: C=C=S.CS/C=C(\C)O
barrier: 221 ± 3 kJ/mol
reaction energy: +130 ± 3 kJ/mol

reactant: C=CSC(SC)C(C)=O
product: CS[C@@H]1O[C@@]1(C)CC=S
barrier: 249 ± 3 kJ/mol
reaction energy: +85 ± 3 kJ/mol

reactant: C=CSC(SC)C(C)=O
product: CSC1=C(C)OCCS1
barrier: 261 ± 3 kJ/mol
reaction energy: -20 ± 3 kJ/mol

reactant: C=CSC(SC)C(C)=O
product: C/C=[S+]\C(SC)=C(\C)[O-]
barrier: 265 ± 9 kJ/mol
reaction energy: +76 ± 3 kJ/mol